Lowest calculated barriers found (gas phase, electronic energies; reactants and products apart; closed-shell steps only)

product, reaction energy, barrier (kcal/mol)

**C=C(F)C12[CH-][S+]1O2.C[C@@H]1O[Si@H]1O**
C[C@@H]1O[Si@]1(O)C/C(F)=C1\CSO1	-27 ± 1	29 ± 1
C[C@@H]1O[Si@H]1O[C@@](C)(F)C12[CH-][S+]1O2	-19 ± 1	41 ± 1


**O=C=C1COC1=S**
C=C=C=O.O=C=S	-4 ± 1	36 ± 1
C=O.O=C=C=C=S	9 ± 1	49 ± 1


**NC1(N)CC=CC1F**
C=C/C=C\C(=N)N.F	14 ± 1	49 ± 1
N.N=C1CC=CC1F	14 ± 1	57 ± 1
N.NC1=CC=CC1F	16 ± 1	62 ± 1
NC1([NH3+])CC=C[C-]1F	62 ± 1	67 ± 1
N[C@@]12CC[C@@H](N1)[C@H]2F	17 ± 1	82 ± 2
F.NC1(N)C=C=CC1	73 ± 1	82 ± 1


**CN1CC2=CN1C(=O)C2**
C=C1C=NN(C)C1.[C-]#[O+]	-81 ± 2	1 ± 2
CN1CC12C=NC(=O)C2	-92 ± 2	7 ± 2


**C=NC(Cl)(OCS)SO**
CN1S(=O)C1(Cl)OCS	8 ± 1	35 ± 1
SCOC1(Cl)NCOS1	-9 ± 1	36 ± 1
OSC1(Cl)NCSCO1	-15 ± 1	39 ± 1
C/N=C(\Cl)SO.O=CS	-8 ± 1	43 ± 1
OS/C(Cl)=N/COCS	-7 ± 1	54 ± 1


**CCC1=CN2C[C@@]2(C)[C@H]1C**
CC[C@@H]1C=NC=C(C)[C@H]1C	-17 ± 1	54 ± 1


**OC#CCC1(Cl)[C@@H]2C[C@H]21**
OC#CCC1=CCC1Cl	-18 ± 1	35 ± 1
C=C/C=C(/Cl)CC#CO	-24 ± 1	44 ± 1
O=C=CCC1(Cl)[C@@H]2C[C@H]21	-31 ± 1	61 ± 1


**CN[C@@](C)(F)[C@@H](C)C(=O)F**
CN/C(C)=C(\C)C(=O)F.F	11 ± 1	36 ± 1
C[C@H]1C(=O)N(C)[C@@]1(C)F.F	10 ± 1	41 ± 1
C/N=C(/C)C(C)C(=O)F.F	16 ± 1	45 ± 1
CN[C@@](C)(F)[C@@H](C)F.[C-]#[O+]	16 ± 1	95 ± 1


**CSC(C)=C=N.FC#CCCF**
CSC(C)(C#N)/C(=C/F)CCF	-78 ± 1	21 ± 1
CSC(C)(C#N)/C(F)=C/CCF	-77 ± 1	21 ± 1
C=C(SC)C(=N)/C(=C/F)CCF	-65 ± 1	32 ± 1


**COC(F)SO/C(C)=N/S**
CC(=O)NS.COC(F)=S	-24 ± 1	41 ± 1
COC(F)SO/C(C)=[NH+]/[S-]	8 ± 1	48 ± 1
COSC(F)O/C(C)=N/S	-1 ± 1	66 ± 1
CO[C@@H](F)SO[C@H](C)N=S	23 ± 2	75 ± 2
COC(F)SC.O=C=NS	-9 ± 1	75 ± 2
CSO/C(C)=N/S.O=CF	-8 ± 1	77 ± 1


**ClCC#CP1C=CCNO1**
[O-]/[P+](C#CCCl)=C\C1CN1	-6 ± 1	44 ± 2
ClC=C=C1C2CCNOP12	12 ± 1	52 ± 1
C#CCCl.C1=CNOP=C1	27 ± 1	53 ± 1


**O=C(C=S)CS**
O=C1CSC1S	-5 ± 1	36 ± 1
OC1(C=S)CS1	2 ± 1	39 ± 2
O=C1CSSC1	-22 ± 1	40 ± 1
SCC12[CH-][S+]1O2	26 ± 1	50 ± 2
SC[C@@]12O[C@@H]1S2	50 ± 1	53 ± 1
OC(=C=S)CS	15 ± 1	67 ± 2
C=S.O=CC=S	31 ± 1	114 ± 1